Loss of methanol, calculated reaction energy and barrier (gas phase, no zero-point energy; products apart; closed-shell steps only; ±0.6 kcal/mol)

reaction energy, barrier in kcal/mol
- CCC(S)CO → CCC=S.CO: 26.0, 82.9
- COC(N)COCN → CO.N=CCOCN: 17.5, 58.4
- CN[C@H]1COP[C@@H]1OC → CNC1C=POC1.CO: 9.5, 60.5
- CCC1(C)CCN(OC)C1 → CCC1(C)C=NCC1.CO: -21.6, 59.2
- C=C1OCNC(F)(OC)N1C → C=C1OCN=C(F)N1C.CO: 16.8, 56.7
- COC(N)COCN → CO.N/C=C\OCN: 16.4, 58.7